Computed reactions, easiest found (gas phase, electronic energies; relative to separate molecules; products apart, ions in contact; closed-shell steps only; from a machine-learned potential)

CC=C=C(Cl)C(=O)OC

| product | barrier (kcal/mol) | reaction energy (kcal/mol) | kind |
|---|---|---|---|
| C/C=C1\OC(OC)=C1Cl | 48.1 ± 0.6 | 28.6 ± 0.6 | ring closure (ring of 4) |
| CC#C/C(Cl)=C(\O)OC | 52.6 ± 0.6 | 20.1 ± 0.6 | [1,5] hydrogen shift |
| C/C=C/C1(Cl)COC1=O | 52.7 ± 0.6 | -14.0 ± 0.6 |  |
| C/C=C\C1(Cl)COC1=O | 53.0 ± 0.6 | -11.9 ± 0.6 |  |
| COc1oc(C)cc1Cl | 58.0 ± 0.6 | -10.1 ± 0.6 |  |
| C=CC#CC(=O)OC.Cl | 62.2 ± 0.6 | 17.8 ± 0.6 | loss of hydrogen chloride |
| C=C/C=C(/Cl)C(=O)OC | 67.7 ± 0.6 | -14.1 ± 0.6 | [1,3] hydrogen shift |
| CC#CC(Cl)=C=O.CO | 68.0 ± 0.6 | 43.8 ± 0.6 | loss of methanol |
| C=CC#CCl.COC=O | 86.5 ± 0.6 | 33.2 ± 0.6 |  |

C=C[C@H]1CCCC[C@@H]1S

| product | barrier (kcal/mol) | reaction energy (kcal/mol) | kind |
|---|---|---|---|
| C/C=C1/CCCCC1S | 61.0 ± 2.1 | -1.5 ± 0.6 |  |
| C1CC[C@@H]2SCC[C@H]2C1 | 64.3 ± 2.1 | -18.1 ± 0.6 |  |
| C=CC1=CCCCC1.S | 68.0 ± 0.6 | 16.1 ± 0.7 | loss of hydrogen sulfide |
| C=CCCCCCC=S | 81.8 ± 0.6 | 22.7 ± 0.6 |  |
| C=CC(C=S)CCCC | 83.6 ± 0.6 | 21.6 ± 0.6 |  |

C=C(C)C1=C(C)C=CC1

| product | barrier (kcal/mol) | reaction energy (kcal/mol) | kind |
|---|---|---|---|
| C=C(C)C1C=CC=C1C | 32.2 ± 0.4 | 2.9 ± 0.4 | [1,5] hydrogen shift |
| CC1=CC=CC1=C(C)C | 57.2 ± 0.4 | -2.0 ± 0.4 | [1,7] hydrogen shift |
| C=C(C)[C@]12CC=C[C@H]1C2 | 74.2 ± 2.0 | 14.3 ± 0.4 |  |

C#CC1=C(O)OCNC1

| product | barrier (kcal/mol) | reaction energy (kcal/mol) | kind |
|---|---|---|---|
| C#C/C(C[NH+]=C)=C(/[O-])O | 24.6 ± 0.6 | 24.0 ± 0.6 | ring opening |
| C=C=C1CNCOC1=O | 36.4 ± 0.7 | -15.0 ± 0.6 | [1,5] hydrogen shift |

C=C(O)O.CN1N=C1CO

| product | barrier (kcal/mol) | reaction energy (kcal/mol) | kind |
|---|---|---|---|
| C/N=C(\CO)N1CC1(O)O | 10.4 ± 0.7 | -53.8 ± 0.7 |  |
| C=C(O)OC1(CO)NN1C | 34.7 ± 0.7 | -27.6 ± 0.7 | addition |

NC1=CCOS1.O=C(CP)CCl

| product | barrier (kcal/mol) | reaction energy (kcal/mol) | kind |
|---|---|---|---|
| N=C1SOC[C@H]1[C@@](O)(CP)CCl | 9.1 ± 0.8 | -21.9 ± 0.8 | addition |
| NC1(O/C(=C\P)CCl)CCOS1 | 24.9 ± 0.8 | -5.4 ± 0.8 | addition |

C[S+](OCO)c1ccccc1

| product | barrier (kcal/mol) | reaction energy (kcal/mol) | kind |
|---|---|---|---|
| C=O.C[S+](O)c1ccccc1 | 32.1 ± 0.8 | 2.5 ± 0.8 | loss of formaldehyde |
| CSc1ccccc1.OC=[OH+] | 63.7 ± 0.8 | -6.8 ± 0.8 |  |
| C[S+]1OC(O)C12C=CCC=C2 | 88.0 ± 0.9 | 26.9 ± 0.8 |  |

C=C=C1SB1S.CSC(C)(Cl)Cl

| product | barrier (kcal/mol) | reaction energy (kcal/mol) | kind |
|---|---|---|---|
| C=C(CC(Cl)(Cl)SC)C1=[B-](S)[SH+]1 | 65.6 ± 0.9 | -1.3 ± 0.8 | addition |
| C/C(CSC(C)(Cl)Cl)=C1\SB1S | 70.6 ± 0.8 | -36.9 ± 0.8 |  |